Lowest calculated barriers found (electronic energies, gas phase; products apart; closed-shell steps only)

CCN1CC2NC(C)=C1O2
- CCN([C]C(C)=N)CC=O: ΔE -78 ± 3 kJ/mol; activation energy 42 ± 3 kJ/mol
- CCN1CC=[NH+]C(C)=C1[O-]: ΔE -240 ± 3 kJ/mol; activation energy 147 ± 9 kJ/mol  (ring opening)
C/C(P)=C(/C)CCN
- C=C(C)C(C)P.C=N: ΔE 94 ± 2 kJ/mol; activation energy 213 ± 2 kJ/mol
- CC(=P)C(C)CCN: ΔE -2 ± 2 kJ/mol; activation energy 264 ± 2 kJ/mol  ([1,3] hydrogen shift)
- C[C@@H](P)[C@@]1(C)CCN1: ΔE 30 ± 2 kJ/mol; activation energy 301 ± 2 kJ/mol
C=CCCOO
- CC1CCOO1: ΔE -67 ± 1 kJ/mol; activation energy 218 ± 1 kJ/mol
- C1CCOOC1: ΔE -65 ± 1 kJ/mol; activation energy 279 ± 1 kJ/mol
CC1=CC(C)(N)C=CC1
- C.Cc1cccc(N)c1: ΔE -67 ± 3 kJ/mol; activation energy 258 ± 3 kJ/mol  (loss of methane)
- CC1=[C-]C(C)([NH3+])C=CC1: ΔE 298 ± 3 kJ/mol; activation energy 303 ± 3 kJ/mol  ([1,3] hydrogen shift)
- C=CC/C(C)=C\C(C)=N: ΔE 70 ± 3 kJ/mol; activation energy 327 ± 9 kJ/mol
- CC1=C[C@@]2(C)N[C@H]2CC1: ΔE 46 ± 3 kJ/mol; activation energy 335 ± 3 kJ/mol
- C[C@@H]1CC=C[C@@]2(C)N[C@@H]12: ΔE 64 ± 3 kJ/mol; activation energy 343 ± 3 kJ/mol
- C=C1CC[C@@H]2[C@H]1[C@@]2(C)N: ΔE 66 ± 3 kJ/mol; activation energy 361 ± 3 kJ/mol
- C=C(C)C/C=C\C(C)=N: ΔE 73 ± 3 kJ/mol; activation energy 428 ± 3 kJ/mol